Loss of methanethiol: 12 computed examples (electronic energies, gas phase; products apart; closed-shell steps only)

barrier, reaction energy in kJ/mol
OC(CS)c1ccco1>>CS.O=Cc1ccco1  382 ± 3  62 ± 3
CSC(O)CCCl>>CS.O=CCCCl  210 ± 2  66 ± 2
CSC(C)O>>CC=O.CS  208 ± 1  62 ± 2
CSC(O)Cc1ccc(C#N)cc1>>CS.N#Cc1ccc(/C=C/O)cc1  276 ± 4  88 ± 4
CSC1(C)CSC(=O)CO1>>C=C1CSC(=O)CO1.CS  262 ± 3  106 ± 3
C=CCC(O)SC>>C=C/C=C/O.CS  276 ± 2  80 ± 2
CSC(O)CCC(=O)O>>CS.O=CCCC(=O)O  214 ± 3  65 ± 3
OC(Cl)CS>>CS.O=CCl  389 ± 1  61 ± 1
CSC(O)CCC(=O)O>>CS.O=C(O)C/C=C/O  297 ± 3  106 ± 3
CSCCO>>C=CO.CS  311 ± 9  87 ± 1
CSC(C)[SiH3]>>C=C[SiH3].CS  279 ± 2  98 ± 2
C=CCC(O)SC>>C=CCC=O.CS  209 ± 2  68 ± 2